Calculated reactions, lowest barriers found (electronic energies, gas phase; relative to separate molecules; machine-learned potential, ±4 kJ/mol)

Start: C#CCN(C)P.CBC1=CCN1

| product | reaction energy (kJ/mol) | barrier (kJ/mol) | kind |
|---|---|---|---|
| C=C(CN(C)P)C1(BC)C=CN1 | -140 | 174 | addition |